Computed reactions and their energies (electronic energies, gas phase; reactants and products apart; closed-shell steps only; ±0.7 kcal/mol)

{
  "reactant": "NSC1=C=C2CN2NC1",
  "reactions_kcal_mol": [
    {
      "product": "N/[S+]=C1\\C#CC[N-]NC1",
      "reaction_energy": 9.0,
      "type": "ring opening"
    },
    {
      "product": "C=N.NSC#CC1=NC1",
      "reaction_energy": -9.4,
      "type": "retro-[4+2] cycloaddition"
    }
  ]
}

* * *

{
  "reactant": "C1PC2SN12.CC1=CC1(C)F",
  "reactions_kcal_mol": [
    {
      "product": "C[C@@H]1[C@@H](P2CN3S[C@H]32)[C@@]1(C)F",
      "reaction_energy": -43.2,
      "type": "addition"
    }
  ]
}

* * *

{
  "reactant": "C/C=C1\\C(C)OCNN1C",
  "reactions_kcal_mol": [
    {
      "product": "CC/C(=N\\C)C(C)OC=N",
      "reaction_energy": -22.4
    },
    {
      "product": "C=NN(C)/C(=C/C)C(C)O",
      "reaction_energy": 8.6
    },
    {
      "product": "C=N/C(=C/C)C(C)OCN",
      "reaction_energy": -7.8
    },
    {
      "product": "C=C/C(=C\\C)N(C)NCO",
      "reaction_energy": 14.9
    },
    {
      "product": "C/C=C\\C(C)OC/N=N/C",
      "reaction_energy": 11.0
    },
    {
      "product": "CC[C@@]12[C@@H](C)OCN1N2C",
      "reaction_energy": 4.0
    }
  ]
}

* * *

{
  "reactant": "CN1OC1(N)Cl.N=C1C=C[SiH2]1",
  "reactions_kcal_mol": [
    {
      "product": "CN[SiH]1C=CC1=N.NC(=O)Cl",
      "reaction_energy": -90.1
    },
    {
      "product": "CN1C(=N)C=C[SiH2]OC1(N)Cl",
      "reaction_energy": -109.2
    }
  ]
}